Computed reactions, easiest found (electronic energies, gas phase; relative to separate molecules; products apart, ions in contact; closed-shell steps only)

**C=C/C=C(\CCl)OCC**
1. CCOC1(CCl)C=CC1; barrier 40.4 ± 0.6 kcal/mol, ΔE 13.1 ± 0.6 kcal/mol  (ring closure (ring of 4))
2. C/C=C\C(=C\Cl)OCC; barrier 40.8 ± 0.6 kcal/mol, ΔE 4.3 ± 0.6 kcal/mol  ([1,5] hydrogen shift)
3. C=C(/C=C\CCl)OCC; barrier 47.0 ± 0.6 kcal/mol, ΔE 0.7 ± 0.6 kcal/mol  ([1,5] shift of a group)
4. C=C=CC(=C)OCC.Cl; barrier 57.4 ± 0.6 kcal/mol, ΔE 28.8 ± 0.6 kcal/mol  (loss of hydrogen chloride)
5. CCO[C@H]1C=CC[C@H]1Cl; barrier 82.7 ± 0.6 kcal/mol, ΔE -8.7 ± 0.6 kcal/mol

**C=C(CC)N=O.C=C(S)C(=O)O**
1. CCC(C)(CC(=S)C(=O)O)N=O; barrier 23.4 ± 0.8 kcal/mol, ΔE -19.5 ± 0.8 kcal/mol  (addition)
2. C/C=C(/CC(C)(S)C(=O)O)N=O; barrier 36.2 ± 0.8 kcal/mol, ΔE -23.4 ± 0.8 kcal/mol  (addition)
3. C=C(SN=O)C(=O)O.C=CCC; barrier 47.9 ± 0.9 kcal/mol, ΔE 3.7 ± 0.8 kcal/mol

**C=C1CC(=C=O)C1N**
1. C=C(C=N)CC=C=O; barrier 39.0 ± 0.6 kcal/mol, ΔE -14.9 ± 0.6 kcal/mol
2. C=C(C=N)CC#CO; barrier 40.5 ± 0.6 kcal/mol, ΔE 16.4 ± 0.6 kcal/mol
3. C=C1C[C@]2(C=O)N[C@H]12; barrier 76.9 ± 2.1 kcal/mol, ΔE 7.3 ± 0.6 kcal/mol

**C[O+](COCB(O)O)C(C)(C)C**
1. C.CC(C)=[O+]CCOCB(O)O; barrier 108.5 ± 0.8 kcal/mol, ΔE 3.7 ± 0.9 kcal/mol  (loss of methane)

**C=C(OC)C(O)(F)CC**
1. C=C(OC)C(=O)CC.F; barrier 39.7 ± 0.6 kcal/mol, ΔE 6.7 ± 0.6 kcal/mol  (loss of hydrogen fluoride)
2. CCC(=O)C(C)(F)OC; barrier 52.8 ± 0.6 kcal/mol, ΔE -9.3 ± 0.6 kcal/mol
3. C=C(OC)/C(O)=C/C.F; barrier 55.2 ± 0.6 kcal/mol, ΔE 16.6 ± 0.6 kcal/mol  (loss of hydrogen fluoride)
4. C=C(OC)/C(F)=C/C.O; barrier 79.3 ± 0.6 kcal/mol, ΔE 18.3 ± 0.6 kcal/mol  (loss of water)
5. C=C(O)C(F)(CC)OC; barrier 86.8 ± 0.6 kcal/mol, ΔE 0.3 ± 0.6 kcal/mol

**N[C@H](F)[C@H]1CCOC1=S**
1. F.N=CC1CCOC1=S; barrier 44.6 ± 0.6 kcal/mol, ΔE 15.2 ± 0.6 kcal/mol  (loss of hydrogen fluoride)
2. N=CF.S=C1CCCO1; barrier 103.0 ± 0.6 kcal/mol, ΔE 21.0 ± 0.6 kcal/mol

**CNC1=NCCN=NC1**
1. C/N=C1\CN=NCCN1; barrier 44.6 ± 0.6 kcal/mol, ΔE 3.8 ± 0.6 kcal/mol  ([1,3] hydrogen shift)
2. C=NN1CC1(N=C)NC; barrier 49.3 ± 0.6 kcal/mol, ΔE 34.4 ± 0.6 kcal/mol  ([3,3] sigmatropic shift)
3. CNC1=NCCC1.N#N; barrier 50.5 ± 2.1 kcal/mol, ΔE -65.1 ± 0.7 kcal/mol  (loss of nitrogen)
4. CNC12CN1NCC=N2; barrier 51.5 ± 0.7 kcal/mol, ΔE 20.5 ± 0.6 kcal/mol
5. C=NN1CCN=C1NC; barrier 73.2 ± 0.6 kcal/mol, ΔE -13.9 ± 0.6 kcal/mol  ([1,3] shift of a group)

**C/C=C1/[C@H](C)[C@@H]1N**
1. C/C=C\C(C)C=N; barrier 50.4 ± 0.5 kcal/mol, ΔE -21.0 ± 0.5 kcal/mol

**COC#CSC1(N)CC1**
1. COC=C=S.N=C1CC1; barrier 45.5 ± 0.6 kcal/mol, ΔE 20.6 ± 0.6 kcal/mol
2. COC#CS.N=C1CC1; barrier 52.2 ± 0.6 kcal/mol, ΔE 35.2 ± 0.6 kcal/mol
3. CO[C@H]1[C]S[C@]2(N)C[C@H]12; barrier 56.4 ± 0.7 kcal/mol, ΔE 3.9 ± 0.6 kcal/mol
4. COC=C=S.NC1=CC1; barrier 56.6 ± 0.6 kcal/mol, ΔE 33.7 ± 0.6 kcal/mol

**C=C[C@H]1CO[C@@]1(C)F**
1. C=CC1COC1=C.F; barrier 51.4 ± 0.6 kcal/mol, ΔE 22.4 ± 0.6 kcal/mol  (loss of hydrogen fluoride)
2. C=C(F)OC/C=C/C; barrier 65.1 ± 0.6 kcal/mol, ΔE 5.5 ± 0.6 kcal/mol
3. C=C/C=C(/C)F.C=O; barrier 65.7 ± 0.6 kcal/mol, ΔE 16.7 ± 0.6 kcal/mol  (retro-[2+2] cycloaddition)
4. C=C/C(CO)=C(\C)F; barrier 93.8 ± 0.6 kcal/mol, ΔE -0.9 ± 0.6 kcal/mol

**C=CC(C#CC)OC**
1. C=O.CC#C/C=C/C; barrier 45.8 ± 0.3 kcal/mol, ΔE 2.9 ± 0.3 kcal/mol  (loss of formaldehyde)
2. C=CC=C=CC.C=O; barrier 46.6 ± 0.3 kcal/mol, ΔE 5.8 ± 0.3 kcal/mol  (loss of formaldehyde)
3. C=C=C1[C@H](C)[C@H]1OC; barrier 54.4 ± 0.3 kcal/mol, ΔE 14.7 ± 0.3 kcal/mol
4. COC1=CCC(C)=C1; barrier 65.7 ± 0.3 kcal/mol, ΔE -40.6 ± 0.3 kcal/mol
5. C=C=C=CC=C.CO; barrier 70.7 ± 0.3 kcal/mol, ΔE 19.9 ± 0.3 kcal/mol  (loss of methanol)
6. C#C.CC=C=COC; barrier 72.1 ± 0.3 kcal/mol, ΔE 37.8 ± 0.3 kcal/mol  (loss of acetylene)

**CO/C(F)=N/O.SC1=CSCN1**
1. CO[C@](F)(NO)[C@H]1SCNC1=S; barrier 15.4 ± 0.8 kcal/mol, ΔE -34.1 ± 0.8 kcal/mol  (addition)
2. CO[C@](F)(NO)[C@@H]1SCNC1=S; barrier 16.9 ± 0.9 kcal/mol, ΔE -30.4 ± 0.8 kcal/mol  (addition)
3. CO[C@](F)(N=O)[C@]1(S)CSCN1; barrier 33.1 ± 0.9 kcal/mol, ΔE -2.6 ± 0.8 kcal/mol  (addition)
4. CO[C@](F)(N=O)[C@@]1(S)CSCN1; barrier 35.1 ± 0.9 kcal/mol, ΔE -3.6 ± 0.8 kcal/mol  (addition)
5. CO[C@H](F)N(O)[C@H]1SCNC1=S; barrier 36.3 ± 0.9 kcal/mol, ΔE -28.2 ± 0.8 kcal/mol  (addition)
6. CO/C(=N/O)N1CSC=C1S.F; barrier 37.1 ± 0.8 kcal/mol, ΔE -8.2 ± 0.8 kcal/mol
7. CO[C@](F)(N=O)[C@H]1SCN[C@@H]1S; barrier 37.5 ± 0.9 kcal/mol, ΔE -5.4 ± 0.8 kcal/mol  (addition)